Retro-[4+2] cycloaddition: 5 computed examples (gas phase, no zero-point energy; products apart; closed-shell steps only; machine-learned potential, ±0.6 kcal/mol)

reaction energy in kcal/mol
OC1C=C=NCS1 | C=S.N#C/C=C/O | -13.2
C[C@@]1(F)OC=C=C[C@H]1Cl | C#CC=O.C/C(F)=C\Cl | 11.8
C=N/C=C1\CCN=C=N1 | C=C=CN=C.C=NC#N | 21.6
CSC1=NCCCN1 | C=C.C=NC(=N)SC | 42.9
CC1(F)CNC=C(O)C1 | C=C(C)F.C=C(O)C=N | 29.4